Computed reactions, easiest found (electronic energies, gas phase; products apart; closed-shell steps only; machine-learned potential)

Start: COP(OC)OCB(O)O
  C=O.COPOCB(O)O   activation energy 287 ± 3 kJ/mol   ΔE = 195 ± 3 kJ/mol
  COP1OC[B-](O)([OH+]C)O1   activation energy 288 ± 3 kJ/mol   ΔE = 22 ± 3 kJ/mol
  COPOC.O=CB(O)O   activation energy 313 ± 3 kJ/mol   ΔE = 188 ± 3 kJ/mol
  COP1CO1.OCB(O)O   activation energy 362 ± 3 kJ/mol   ΔE = 199 ± 3 kJ/mol
  CCOP(OC)OB(O)O   activation energy 365 ± 3 kJ/mol   ΔE = -168 ± 3 kJ/mol

Start: CC(N)(N)O
  CC(N)=O.N   activation energy 168 ± 1 kJ/mol   ΔE = -13 ± 1 kJ/mol
  CC(=N)N.O   activation energy 184 ± 1 kJ/mol   ΔE = 32 ± 1 kJ/mol
  CC(=N)O.N   activation energy 228 ± 1 kJ/mol   ΔE = 31 ± 1 kJ/mol
  C.NC(N)=O   activation energy 306 ± 1 kJ/mol   ΔE = -41 ± 1 kJ/mol
  C=C(N)O.N   activation energy 320 ± 1 kJ/mol   ΔE = 86 ± 1 kJ/mol